Addition, calculated (gas phase, no zero-point energy; relative to separate molecules; closed-shell steps only; ±3 kJ/mol)

(barrier; kJ/mol)
N#CCN.O=CO | NC=C=NC(O)O | 206
F.N#Cc1ccc(F)cc1 | N#CC1(F)C=CC(F)=CC1 | 298
N#CN.c1ccncc1 | N=C=NC1C=CC=NC1 | 226
CN(C)C#N.Nc1ccccc1 | CN(C)C(=N)C1C=CC=CC1=N | 178
C=CO.N#CB(O)O | C=COC(=N)B(O)O | 223
C=P.N#CB(O)O | C=P/N=C/B(O)O | 217
CBC.N#Cc1cccs1 | CB(C)C1C=C(C#N)SC1 | 72
C#[N+][O-].N#CCO | N#CCO/C=N\O | 119
C=C(C)C#N.CBC | C=C(C)/C=N\B(C)C | 43
C#N.CC(C)C#N | [C-]#[N+]C(=N)C(C)C | 237